Isomers, calculated energies in kcal/mol (gas phase, electronic energies; best shapes found; from a machine-learned potential, ±0.5 kcal/mol)

C/C=C1\CC(SCBr)CS1 < C=CCC(=S)C(C)SCBr < C=C(C/C(S)=C\C)SCBr < C/C=C1\[CH-]C(SCBr)C[SH+]1
0.0, 17.5, 20.4, 66.8

O=Cn1[c-][nH+]cn1 < C=NN(C#N)C=O < C=[N+](C=O)N=C=[N-] < [C-]#[N+]C/N=N/C=O < C=NC1=NN1C=O
0.0, 8.4, 26.1, 35.4, 48.6